Addition, calculated (electronic energies, gas phase; relative to separate molecules; ±0.8 kcal/mol)

barrier in kcal/mol
C=N/C(N)=N\C.CSc1coso[nH]1 | C=NC(N)(N=C)C1(SC)COSON1 | 41.7
CC(=O)OS.O/C=N\O | CC(O)(OS)O/N=C\O | 36.6
CC(=O)C(C)O.PSC1=NCC1 | C/C(O)=C(/C)OC1(SP)CCN1 | 35.4
C#CS.CBC=C(O)O | C=C(S)B(C)C=C(O)O | 14.9
BrC1=CCCN1.CCC#CC=O | CCC#C[C@@H](O)[C@]1(Br)C=CCN1 | 34.7
N=CNC(F)Cl.O=CC(O)C=O | N=CN([C@@H](F)Cl)[C@@H](O)[C@H](O)C=O | 40.8